Isomers, calculated energies in kcal/mol (gas phase, no zero-point energy; best shapes found; machine-learned potential, ±0.5 kcal/mol)

| isomer | energy |
|---|---|
| C=C1OCCC1C | 0 |
| C=C(O)C1CCC1 | 14 |
| C#CC(C)CCO | 28 |

| isomer | energy |
|---|---|
| O=S(=O)(O)OC(O)CCCl | 0 |
| O=S(=O)(O)OCC(Cl)CO | 7 |
| O=S(=O)(O)OCC(O)CCl | 8 |
| O=S(=O)([O-])[OH+]CC(O)CCl | 21 |
| O=S1(O)(O)OCC(CCl)O1 | 49 |

| isomer | energy |
|---|---|
| CO/C=[S+]/C | 0 |
| CCOC=[SH+] | 2 |
| C=[O+]CSC | 22 |
| C=[S+]COC | 23 |

| isomer | energy |
|---|---|
| C=CO/C(C=C)=C/[O-] | 0 |
| C=CC([O-])(C=C)C=O | 4 |
| [CH-]=CC(O)(C=C)C=O | 25 |
| C=[C-]C(O)(C=C)C=O | 26 |